Isomers by computed energy, kcal/mol (electronic energies, gas phase; best shapes found; ±0.6 kcal/mol)

isomer,energy
N=NC(=C=O)CC=C=O,0
C=CC(=O)OC#CN=N,31
C=C=C(O)OC#CN=N,73